Isomers by computed energy, kcal/mol (electronic energies, gas phase; best shapes found; ±0.6 kcal/mol)

C=C[C@]1(F)CO[C@@H]1[C@@H](C)N  0
C=C=C(F)[C@H](OC)[C@@H](C)N  18
C=C1[NH2+][C@H](C)[C@@H](OC)[C-]1F  42

CCCC(=N)C(C)S  0
CCC/C(N)=C(\C)S  0
CC/C=C(\[NH3+])[C-](C)S  57

CC(C)(C)C(=O)C(=O)Br  0
COC(C(=O)Br)=C(C)C  18
C=C(C)/C(OC)=C(\O)Br  38
COC1=C(Br)OC1(C)C  49
COC1(Br)C(=O)C1(C)C  49

CC/C=N/C(=S)OC  0
CC/C=N\C(=S)OC  1
C=C/N=C(/OC)SC  9
COC1(SC)CC=N1  25